[1,4] shift of a group, calculated reaction energy (gas phase, no zero-point energy; closed-shell steps only; machine-learned potential, ±0.6 kcal/mol)

(reaction energy; kcal/mol)
- [OH+]=CCOC(F)(F)F → OC(F)C[O+]=C(F)F: 11.1
- C[Si](C)(C)CC(=[OH+])CO → C=C(O)C[OH+][Si](C)(C)C: -4.0
- CCN/C(N)=C(/O)OC → CC[NH+](C)/C(N)=C(\[O-])O: -1.4
- CC(N(C)C)N1CO1 → CC1N([O-])C[N+]1(C)C: 41.1
- CC(=O)OC(CC(F)(F)F)B(O)O → C/C(OB(O)O)=[O+]/[CH-]CC(F)(F)F: 48.7
- CC(=O)OC(CC1CC1)B(O)O → C/C(OB(O)O)=[O+]/[CH-]CC1CC1: 50.6